Isomers by computed energy, kJ/mol (electronic energies, gas phase; best shapes found; machine-learned potential)

isomer,energy
CC(=O)C1=C(F)CC(C)=C1,0
CC(=O)C1=CC(F)C(C)=C1,16 ± 3
CC(=O)C1=CC(C)=CC1F,17 ± 3
CC(=O)C1C=C(C)C=C1F,20 ± 3
CC(=O)C1(F)C=CC(C)=C1,35 ± 3
CC1=C[C@]2(CC2=O)[C@H](F)C1,120 ± 3

isomer,energy
CO/C(=C\S)C(=O)ON,0
CO[C@]1(C=O)S[C@H]1ON,84 ± 3
COC(=C=O)C(S)ON,147 ± 3

isomer,energy
C[C@H]1NCCC[C@]1(C)N,0
CCCNC(C)C(C)=N,60 ± 3
C=N[C@H](C)[C@@](C)(N)CC,70 ± 3
C=CC(C)(N)CCCN,83 ± 3
C[C@H]1[NH2+]C[CH-]C[C@]1(C)N,286 ± 3

isomer,energy
C=C=C(C=N)N(C)N,0
C=C1NC=C1N(C)N,27 ± 2
CC1=NC=C1N(C)N,98 ± 2
C=C1N2CC12N(C)N,101 ± 2

isomer,energy
C=C=C(O)NS[SiH](C)NC,0
C=C(NC)[C@]1(O)NS[Si@@H]1C,5 ± 3
C/N=C(/C)[C@]1(O)NS[Si@@H]1C,16 ± 3
C=[SiH]SN/C(O)=C(\C)NC,139 ± 3
C=[SiH]C(O)(NS)C(=C)NC,205 ± 3

isomer,energy
CNC(NC)C(C)(C)N,0
CNC(NC)C(C)CN,22 ± 3
CNC(NC)[C-](C)C[NH3+],285 ± 3

isomer,energy
COCCP,0
COC(C)P,1 ± 1
CC=[PH2]OC,50 ± 1

isomer,energy
CC1CSC(=O)C1(C)C,0
C=C(C)C(C)(C)C(=O)S,91 ± 3
C=C(C)C(C)(C)C(O)=S,105 ± 3

isomer,energy
N#C/N=C(\[S-])[NH+]=N,0
N#CN1NNC1=S,66 ± 2
N#CN1NN=C1S,93 ± 2

isomer,energy
C=C1C[C@H]2CC[C@]1(CC)S2,0
C=C1CC(S)CC=C1CC,27 ± 3
C=C1C[C@H]2C[C@H](S2)[C@H]1CC,63 ± 3
C=C(C)/C(=C\CC=S)CC,129 ± 3
C=C(CC=S)/C(=C\C)CC,133 ± 3
C=CC(CC)C(=C)CC=S,147 ± 3